Calculated barriers (electronic energies, gas phase; closed-shell steps only)

{
  "reactant": "C/C(F)=C(/N)NO",
  "reactions_kcal_mol": [
    {
      "product": "C=C(F)C(=N)N.O",
      "barrier": 37.2,
      "error": 2.1,
      "type": "loss of water"
    },
    {
      "product": "CC(O)(F)C(=N)N",
      "barrier": 39.3,
      "error": 2.1,
      "type": "[1,3] shift of a group"
    },
    {
      "product": "CC(F)/C(N)=N/O",
      "barrier": 49.7,
      "error": 0.5,
      "type": "[1,3] hydrogen shift"
    },
    {
      "product": "C[C@@H](F)[C@@]1(N)NO1",
      "barrier": 52.2,
      "error": 0.5
    },
    {
      "product": "C/C(F)=C(/N)[NH2+][O-]",
      "barrier": 55.8,
      "error": 0.5
    }
  ]
}

{
  "reactant": "CN(CO)C1=CNC1",
  "reactions_kcal_mol": [
    {
      "product": "C=C(C=N)N(C)CO",
      "barrier": 31.2,
      "error": 0.6,
      "type": "ring opening"
    },
    {
      "product": "C=O.CN=C1CNC1",
      "barrier": 36.9,
      "error": 0.6,
      "type": "loss of formaldehyde"
    },
    {
      "product": "C=O.CNC1=CNC1",
      "barrier": 46.1,
      "error": 0.6,
      "type": "loss of formaldehyde"
    }
  ]
}

{
  "reactant": "NC[C@@H]1C(=O)NC(=O)[C@@H]1C1CCC1",
  "reactions_kcal_mol": [
    {
      "product": "NC[C@@H]1C(O)=NC(=O)[C@@H]1C1CCC1",
      "barrier": 57.7,
      "error": 0.9,
      "type": "[1,3] hydrogen shift"
    },
    {
      "product": "NC[C@@H]1C(=O)N=C(O)[C@@H]1C1CCC1",
      "barrier": 60.6,
      "error": 0.9,
      "type": "[1,3] hydrogen shift"
    },
    {
      "product": "C1=CCC1.NCC1C=C(O)NC1=O",
      "barrier": 77.0,
      "error": 0.9
    },
    {
      "product": "C=C(CC)[C@H]1C(=O)NC(=O)[C@H]1CN",
      "barrier": 80.1,
      "error": 2.2
    },
    {
      "product": "NCCC(C(=O)N=C=O)C1CCC1",
      "barrier": 110.1,
      "error": 0.9
    }
  ]
}

{
  "reactant": "CCC=C=NCO",
  "reactions_kcal_mol": [
    {
      "product": "C=O.CCCC#N",
      "barrier": 25.1,
      "error": 0.5,
      "type": "loss of formaldehyde"
    },
    {
      "product": "CCC(C#N)CO",
      "barrier": 49.7,
      "error": 0.5,
      "type": "[1,3] shift of a group"
    },
    {
      "product": "C=O.CCC=C=N",
      "barrier": 53.0,
      "error": 0.5,
      "type": "loss of formaldehyde"
    },
    {
      "product": "C=N/C(O)=C/CC",
      "barrier": 59.4,
      "error": 0.5,
      "type": "[1,3] shift of a group"
    },
    {
      "product": "C=NC#CCC.O",
      "barrier": 68.3,
      "error": 0.5,
      "type": "loss of water"
    }
  ]
}

{
  "reactant": "C=CN(C)CSCC",
  "reactions_kcal_mol": [
    {
      "product": "C=CN(C)C.CC=S",
      "barrier": 57.9,
      "error": 0.6
    },
    {
      "product": "C=C[N+](C)(CC)C[S-]",
      "barrier": 70.7,
      "error": 0.6,
      "type": "[1,3] shift of a group"
    },
    {
      "product": "CCC/C=[N+](/C)C[S-]",
      "barrier": 71.3,
      "error": 0.6,
      "type": "[1,5] shift of a group"
    },
    {
      "product": "CCC/C=[N+](\\C)C[S-]",
      "barrier": 78.0,
      "error": 2.1,
      "type": "[1,5] shift of a group"
    },
    {
      "product": "CC1CCN(C)CS1",
      "barrier": 113.9,
      "error": 0.6
    }
  ]
}

{
  "reactant": "CC(=O)O[C@@H]1C(=O)NC(=O)[C@@H]1B(O)O",
  "reactions_kcal_mol": [
    {
      "product": "CC(=O)O[C@@H]1C(=O)N=C(O)[C@@H]1B(O)O",
      "barrier": 55.4,
      "error": 1.0,
      "type": "[1,3] hydrogen shift"
    },
    {
      "product": "C=C=O.O=C1NC(=O)[C@H](B(O)O)[C@@H]1O",
      "barrier": 75.2,
      "error": 1.0,
      "type": "loss of ketene"
    },
    {
      "product": "CC(=O)OC(CB(O)O)C(=O)N=C=O",
      "barrier": 108.2,
      "error": 1.0
    }
  ]
}

{
  "reactant": "CN[C@@H]1NC[C@]1(OC)SC",
  "reactions_kcal_mol": [
    {
      "product": "C/N=C/C(CN)(OC)SC",
      "barrier": 51.2,
      "error": 0.7
    },
    {
      "product": "C=N.CN/C=C(/OC)SC",
      "barrier": 62.5,
      "error": 0.7,
      "type": "retro-[2+2] cycloaddition"
    },
    {
      "product": "CNC1NC=C1SC.CO",
      "barrier": 74.1,
      "error": 0.8,
      "type": "loss of methanol"
    }
  ]
}

{
  "reactant": "CSSC(C)SC=S",
  "reactions_kcal_mol": [
    {
      "product": "C=CSSC.S=CS",
      "barrier": 45.5,
      "error": 0.6
    }
  ]
}